Easiest reactions found, calculated (gas phase, no zero-point energy; products apart; ±0.5 kcal/mol)

Reactant: O=C(F)P1CC1O
Product: OC1CP=C(F)O1
Barrier: 29.2 kcal/mol
Reaction energy: 2.9 kcal/mol

Reactant: O=C(F)P1CC1O
Product: O=CCPC(=O)F
Barrier: 33.1 kcal/mol
Reaction energy: -7.7 kcal/mol

Reactant: O=C(F)P1CC1O
Product: C=CO.O=C=PF
Barrier: 35.9 kcal/mol
Reaction energy: 18.8 kcal/mol

Reactant: O=C(F)P1CC1O
Product: O=C=PCC(O)F
Barrier: 38.7 kcal/mol
Reaction energy: -3.7 kcal/mol

Reactant: O=C(F)P1CC1O
Product: O/C=C/P=C(\O)F
Barrier: 41.0 kcal/mol
Reaction energy: 16.7 kcal/mol

Reactant: O=C(F)P1CC1O
Product: O[C@]1(F)O[C@@H]2CP21
Barrier: 59.5 kcal/mol
Reaction energy: 17.1 kcal/mol

Reactant: O=C(F)P1CC1O
Product: CP(C=O)C(=O)F
Barrier: 79.8 kcal/mol
Reaction energy: -9.3 kcal/mol

Reactant: COC1=NC=CC1
Product: COC1=CCC=N1
Barrier: 36.8 kcal/mol
Reaction energy: 6.9 kcal/mol

Reactant: COC1=NC=CC1
Product: COC1C=CC=N1
Barrier: 37.5 kcal/mol
Reaction energy: 12.8 kcal/mol

Reactant: COC1=NC=CC1
Product: C1=NC2(CC1)CO2
Barrier: 80.6 kcal/mol
Reaction energy: 12.9 kcal/mol